Lowest calculated barriers found (electronic energies, gas phase; relative to separate molecules; machine-learned potential, ±0.5 kcal/mol)

product, barrier, reaction energy (kcal/mol)

CN.CP(C)C=N
CNC(N)P(C)C	37.5	-17.2
CNP(C)C(C)N	60.9	-24.8